Partners for C[Si](C)(Cl)Cc1ccco1: lowest computed barriers found (gas phase, no zero-point energy; reactants and products apart; machine-learned potential, ±4 kJ/mol)

| partner | products | barrier (kJ/mol) | reaction energy (kJ/mol) |
|---|---|---|---|
| ozone | C[Si](C)(Cl)C[C@]12OC=C[C@H]1OOO2 | 10 | -195 |
| phosphaethene | CPC1C=CO/C1=C/[Si](C)(C)Cl | 80 | -66 |
| boron trifluoride | C[Si](C)(F)Cc1ccco1.FB(F)Cl | 111 | 28 |
| methylborane | CBC1(C[Si](C)(C)Cl)C=CCO1 | 115 | -40 |
| hydrogen sulfide | C[Si](C)(Cl)CC1(S)C=CCO1 | 142 | 3 |
| methyl vinyl ether | CO[C@H]1C[C@]2(C[Si](C)(C)Cl)C=C[C@H]1O2 | 143 | -34 |
| imidazole | C[Si](C)(Cl)C[C@]12C=C[C@H](O1)[C@H]1NC=N[C@H]12 | 146 | 26 |
| silane | C[Si](C)(Cl)C[C@H]1C=C[C@H]([SiH3])O1 | 156 | -18 |
| formonitrile oxide | C[Si](C)(Cl)C[C@H]1C=C[C@H](C#[N+][O-])O1 | 163 | -10 |
| phosphine | C[Si](C)(Cl)CC1(P)C=CCO1 | 172 | -4 |
| methanethiol | CSC1C=C(C[Si](C)(C)Cl)OC1 | 185 | -28 |
| water | C[Si](C)(O)Cl.Cc1ccco1 | 211 | -103 |